Isomers, calculated energies in kcal/mol (gas phase, electronic energies; best shapes found; from a machine-learned potential)

CC(=P)C1BCC(=O)C1 < B[C@]12C[C@@]1(C)OP=C2C < BC1=C(C)POC(=C)C1 < B[C@]12C[C@@]1(C)OPC2=C < B/C(C=C=C)=C(\C)PO < [BH2-]=C1CC(=C)[O+]=PC1C
0.0, 4.8 ± 0.6, 6.7 ± 0.6, 14.0 ± 0.6, 33.4 ± 0.6, 40.5 ± 2.1

---

C/C=C/C(F)=C1/OCC1F < C/C=C/C(F)(F)C1=CCO1 < C[C@H]1C=C(F)[C@]12OC[C@@H]2F < CC/C=C(/F)C1=C(F)CO1
0.0, 1.1 ± 0.7, 8.4 ± 0.7, 11.5 ± 0.7

---

CCC1C=C(C)CC1 < C=C/C(C)=C\CCC < CC/C=C/C1(C)CC1 < CCC=C=C(C)CC
0.0, 15.7 ± 0.3, 24.6 ± 0.3, 27.3 ± 0.3

---

CC1=CCCC1(C)CO < C=C[C@]1(C)COC[C@H]1C < C=CC(C)(CO)C(=C)C < C=CC1(C)COC1(C)C < C=C(C)[C@]1(C)CO[C@H]1C
0.0, 11.5 ± 0.4, 20.6 ± 0.4, 23.9 ± 0.4, 24.6 ± 0.4

---

CC(=N)C#CC(C)O < CC(=N)/C=C1/OC1C < CC(N)=C=C1OC1C
0.0, 0.3 ± 0.6, 21.2 ± 0.6

---

CSCC1=CCN2CNC1O2 < CSCC1=CON(C=N)CC1 < CSC/C=C/CN1CN=CO1 < CSCC1=CCN(O)CN[C]1
0.0, 2.5 ± 0.8, 9.1 ± 0.8, 43.0 ± 0.8